Lowest calculated barriers found (gas phase, electronic energies; reactants and products apart; closed-shell steps only)

{"reactant": "CN/N=C(\\C)CN(C)C(C)S", "reactions_ev": [{"product": "CN/N=C(\\C)C[NH+](C)C(C)[S-]", "barrier": 1.29, "reaction_energy": 0.53, "error": 0.03, "type": "[1,3] hydrogen shift"}, {"product": "C.C/N=N/[C]CN(C)C(C)S", "barrier": 3.66, "reaction_energy": 1.84, "error": 0.03, "type": "loss of methane"}, {"product": "C.CN/N=C(\\C)CN(C)C=S", "barrier": 3.7, "reaction_energy": -0.02, "error": 0.09, "type": "loss of methane"}]}
{"reactant": "CN[C@@]1(O)CNO[C@@H]1C", "reactions_ev": [{"product": "CC1ONCC1=O.CN", "barrier": 1.75, "reaction_energy": 0.49, "error": 0.03, "type": "loss of methylamine"}, {"product": "CC=O.CNC(=O)CN", "barrier": 2.39, "reaction_energy": -1.69, "error": 0.09, "type": "loss of acetaldehyde"}]}
{"reactant": "C=C(C)NC=S.O=CC(Cl)CS", "reactions_ev": [{"product": "C/C(C[C@@H](O)[C@H](Cl)CS)=N\\C=S", "barrier": 1.0, "reaction_energy": -0.49, "error": 0.04, "type": "addition"}, {"product": "C=C(C[C@@H](O)[C@H](Cl)CS)NC=S", "barrier": 1.28, "reaction_energy": -0.66, "error": 0.04, "type": "addition"}, {"product": "C=C(C)[NH2+][C@@H]([S-])SC[C@H](Cl)C=O", "barrier": 1.61, "reaction_energy": 0.44, "error": 0.04, "type": "addition"}]}
{"reactant": "NC(N)S[SiH](O)Cl", "reactions_ev": [{"product": "NC(N)=S.O[SiH2]Cl", "barrier": 2.16, "reaction_energy": 0.91, "error": 0.02}, {"product": "N.N=CS[SiH](O)Cl", "barrier": 2.59, "reaction_energy": 0.47, "error": 0.02, "type": "loss of ammonia"}, {"product": "NC(N)S[Si](=O)Cl.[H][H]", "barrier": 2.92, "reaction_energy": 1.95, "error": 0.02, "type": "loss of hydrogen"}]}
{"reactant": "CC(C#[O+])(CN)[Si](C)(C)C", "reactions_ev": [{"product": "CC(=O)C1(C)C[NH2+][Si]1(C)C", "barrier": 1.81, "reaction_energy": -1.19, "error": 0.03}, {"product": "CC(CN)[Si](C)(C)CC#[O+]", "barrier": 3.94, "reaction_energy": 0.58, "error": 0.09}]}
{"reactant": "CCC1=CCNC1(C)CN", "reactions_ev": [{"product": "CCC1=C[CH-][NH2+]C1(C)CN", "barrier": 3.32, "reaction_energy": 1.97, "error": 0.03, "type": "[1,2] hydrogen shift"}]}
{"reactant": "ON1C=COC1", "reactions_ev": [{"product": "OC1C=NCO1", "barrier": 1.42, "reaction_energy": -1.93, "error": 0.02, "type": "[1,3] shift of a group"}, {"product": "O.c1cocn1", "barrier": 1.54, "reaction_energy": -2.07, "error": 0.02, "type": "loss of water"}, {"product": "C=[O+][CH-]/C=N\\O", "barrier": 2.65, "reaction_energy": 1.88, "error": 0.02, "type": "ring opening"}, {"product": "[O-][N+]1=CCOC1", "barrier": 3.05, "reaction_energy": -0.01, "error": 0.02, "type": "[1,4] hydrogen shift"}]}
{"reactant": "O/C=C1\\C(O)=CC1O", "reactions_ev": [{"product": "OC=C=C(O)/C=C/O", "barrier": 1.55, "reaction_energy": 0.31, "error": 0.01, "type": "ring opening"}, {"product": "C=C(O)/C(C=O)=C\\O", "barrier": 2.84, "reaction_energy": -1.13, "error": 0.02}, {"product": "O=CC1=C(O)CC1O", "barrier": 2.93, "reaction_energy": -0.53, "error": 0.01, "type": "[1,5] hydrogen shift"}, {"product": "O=C/C=C(O)\\C=C/O", "barrier": 3.17, "reaction_energy": -1.11, "error": 0.01}, {"product": "O=C=CC(O)/C=C/O", "barrier": 3.28, "reaction_energy": -0.43, "error": 0.02}, {"product": "OCC1=C(O)C=C1O", "barrier": 3.49, "reaction_energy": 1.44, "error": 0.02, "type": "[1,5] hydrogen shift"}]}
{"reactant": "NS/C(O)=N/C=C=O", "reactions_ev": [{"product": "NSC(=O)N1CC1=O", "barrier": 1.05, "reaction_energy": -0.11, "error": 0.02}, {"product": "NSC(=O)/N=C\\C=O", "barrier": 1.35, "reaction_energy": -0.54, "error": 0.02, "type": "[1,5] hydrogen shift"}, {"product": "NSC1(O)N=CC1=O", "barrier": 2.05, "reaction_energy": 0.28, "error": 0.03, "type": "ring closure (ring of 4)"}, {"product": "NSc1ncc(O)o1", "barrier": 2.19, "reaction_energy": -0.75, "error": 0.03}, {"product": "NSC(=O)N1C=C1O", "barrier": 2.26, "reaction_energy": 1.85, "error": 0.02}]}
{"reactant": "CC(=S)CN(C)N(C)C", "reactions_ev": [{"product": "C=C(S)CN(C)N(C)C", "barrier": 1.34, "reaction_energy": 0.14, "error": 0.03}, {"product": "C=C(C)S.C=NN(C)C", "barrier": 1.58, "reaction_energy": 0.52, "error": 0.03}, {"product": "CC(=S)CNCN(C)C", "barrier": 4.24, "reaction_energy": -0.86, "error": 0.09}]}
{"reactant": "N#C/C=C/C([SiH3])C[SiH3]", "reactions_ev": [{"product": "N#CC[C@@H]1[SiH2][C@@H]1C[SiH3]", "barrier": 2.46, "reaction_energy": 0.44, "error": 0.03}, {"product": "N#CC[C@@H]1[SiH2][C@H]1C[SiH3]", "barrier": 2.46, "reaction_energy": 0.41, "error": 0.02}, {"product": "N=C=C[C@@H]1[SiH2][C@H]1C[SiH3]", "barrier": 3.11, "reaction_energy": 1.55, "error": 0.02}, {"product": "[SiH3]C1CC=C=N[SiH2]C1", "barrier": 3.18, "reaction_energy": -0.15, "error": 0.02}, {"product": "N=C=C/C=C(\\[SiH3])C[SiH3]", "barrier": 4.09, "reaction_energy": 0.93, "error": 0.02, "type": "[1,5] hydrogen shift"}, {"product": "N=C=C=CC([SiH3])C[SiH3]", "barrier": 4.73, "reaction_energy": 1.64, "error": 0.02}]}
{"reactant": "C[SiH2][C@@H]1B[C@]1(C)/C=C/S", "reactions_ev": [{"product": "C[SiH2][C@H]1BC(C)=C[C@H]1S", "barrier": 0.54, "reaction_energy": -1.79, "error": 0.03, "type": "[1,3] shift of a group"}, {"product": "BC(=C\\S)/C(C)=C\\[SiH2]C", "barrier": 0.68, "reaction_energy": -0.56, "error": 0.03}, {"product": "BC([SiH2]C)C(=C)/C=C/S", "barrier": 0.7, "reaction_energy": -0.54, "error": 0.03}]}